Calculated relative energies of isomers, kJ/mol (gas phase, no zero-point energy; best shapes found; from a machine-learned potential)

C/C=C\C=C(/S)C=C(C)C < C/C=C\CC(=S)C=C(C)C < C=CC(C)C(=S)C=C(C)C < C=C[C@H]1C[C@]1(S)C=C(C)C
0, 5 ± 3, 8 ± 3, 56 ± 3

---

OCCCC1=NC(F)CC1 < OCCCC1CCC(F)=N1 < F[C@H]1CC[C@@H]2CCCON21
0, 3 ± 3, 118 ± 3

---

CCNCC(=N)N < NC1(N)CCNC1 < CNCCC(=N)N < C=NCC(C)(N)N
0, 5 ± 2, 9 ± 2, 44 ± 2

---

COC1=CSN(S)[C@H](C)[C@H]1Br < CO[C@H](C=S)[C@H](Br)/C(C)=N\S < CO[C@H](C=S)[C@H](Br)[C@@H](C)N=S
0, 21 ± 9, 109 ± 9

---

C=C=C(C)/C=C(\[O-])[NH+]=C < C=C=C(C)/C=C1/NCO1 < C=C=C(C)[C@H]1[C@H]2OCN12
0, 5 ± 3, 101 ± 3

---

C=C/C=C\O[SiH2]C < C/C=C/C(=O)[SiH2]C < C/C=C\C(=O)[SiH2]C < C=C/C=C(\O)[SiH2]C < C[SiH2]C1(O)C=CC1 < C/C=C\C(O)=[SiH]\C < C/C=C\C1(O)C[SiH2]1
0, 70 ± 2, 86 ± 2, 95 ± 2, 161 ± 2, 197 ± 2, 212 ± 2

---

C[C@H]1CN[C@@H](C)N1CO < C/C=N/CC(C)NCO < C/C=N\CC(C)NCO < C=CNCC(C)NCO < C=NC(C)N(CC)CO
0, 33 ± 3, 40 ± 3, 56 ± 3, 84 ± 3

---

C=C1N[C@H](O)C(C)(C)[C@H]1O < CC(=N)C(O)C(C)(C)C=O < C=C(N)C(O)C(C)(C)C=O
0, 11 ± 3, 37 ± 3

---

CC1=C(C)N(C)BCS1 < C/C=C(\C)N(C)BC=S < CC1=[N+](C)[BH-]=CSC1C < C=C=C(C)N(C)BCS < CC1=[S+]C[BH-]=NC1(C)C < C=C1[SH+]CBN(C)[C-]1C
0, 101 ± 3, 105 ± 3, 157 ± 3, 188 ± 3, 322 ± 3

---

COC1CNC(=O)N1C < COC1CN(C)C(=O)N1 < COC(=N)CN(C)C=O < COC1CN(C)C(O)=N1 < CO/C=C\N(C)C(N)=O < CO/C=N\C(=O)N(C)C < CNCC(N=C=O)OC < COC1[CH-]N(C)C(=O)[NH2+]1
0, 3 ± 3, 58 ± 3, 73 ± 3, 74 ± 3, 76 ± 3, 94 ± 3, 303 ± 3